Ring closure (ring of 4), calculated barrier and reaction energy (electronic energies, gas phase; closed-shell steps only; from a machine-learned potential)

(barrier, reaction energy; eV)
- CO/C=N/C(F)=C(\Cl)OC → CO[C@@H]1N=C(F)[C@@]1(Cl)OC: 1.60 ± 0.03, 0.41 ± 0.03
- C=C(F)C1=CCN1 → FC1=C2NCC2C1: 2.60 ± 0.02, 1.55 ± 0.02
- C=C/C=C\C(O)C(F)F → O[C@@H](C(F)F)[C@@H]1C=CC1: 2.08 ± 0.03, 0.39 ± 0.03
- C=C(CC=O)/C(=C\NC)CC → CCC1=C(CC=O)CC1NC: 2.27 ± 0.03, 0.30 ± 0.03
- C=CC(=O)S → SC1=CCO1: 2.51 ± 0.02, 1.48 ± 0.02
- C=C(C(=O)SC)C(C)(Cl)CC → CCC(C)(Cl)C1=C(SC)OC1: 2.44 ± 0.03, 1.37 ± 0.03